Computed barriers and reaction energies (gas phase, no zero-point energy; products apart; closed-shell steps only)

O=C[C@:2]([C@@H]1CO1)([NH2:1])[OH:3]>>O=C[C:2](C1CO1)=[O:3].[NH3:1]
broken N1-C2, O3-H4; formed N1-H4
barrier 40.9 ± 0.6 kcal/mol; ΔE +16.2 ± 0.6 kcal/mol

N[C@]([C@@H]1CO1)([OH:1])[CH:2]=[O:3]>>N[C@]1([C@@H]2CO2)[O:1][C@H:2]1[OH:3]
broken O1-H4; formed O1-C2, O3-H4
barrier 55.4 ± 0.6 kcal/mol; ΔE +13.3 ± 0.6 kcal/mol

N[C@]([OH:1])([CH:2]=[O:3])[C@@H:4]1C[O:5]1>>N[C@@]12[O:1][C@@H:4]1C[O:5][C@@H:2]2[OH:3]
broken O1-H6, C4-O5; formed O1-C4, C2-O5, O3-H6
barrier 60.5 ± 0.7 kcal/mol; ΔE -2.3 ± 0.6 kcal/mol

O=C[C@:2]([C@@H]1CO1)([NH2:1])[OH:3]>>O=C[C:2](C1CO1)=[NH:1].[OH2:3]
broken N1-H4, C2-O3; formed O3-H4
barrier 62.7 ± 0.6 kcal/mol; ΔE +12.9 ± 0.6 kcal/mol

O[C@@]([C@@H]1CO1)([NH2:1])[CH:2]=[O:3]>>O[C@@]1([C@@H]2CO2)[NH:1][C@H:2]1[OH:3]
broken N1-H4; formed N1-C2, O3-H4
barrier 63.7 ± 0.6 kcal/mol; ΔE +19.7 ± 0.6 kcal/mol

N[C@:1]([C@@H]1CO1)([OH:2])[CH:3]=O>>N[C:1]C1CO1.[O+]#[C-:3].[OH2:2]
broken C1-O2, C1-C3, C3-H4; formed O2-H4
barrier 73.1 ± 0.6 kcal/mol; ΔE +45.4 ± 0.6 kcal/mol


CO[C@@H:1]1[C@H:2]2CC[C@@:3]12[SiH3]>>CO[C:1]1=[CH:2]CC[CH:3]1[SiH3]
broken C1-H4, C2-C3, C2-H5; formed C2-H4, C3-H5
barrier 57.5 ± 0.6 kcal/mol; ΔE -33.2 ± 0.6 kcal/mol

CO[C@@H]1[C@H:1]2CC[C@@:2]12[SiH3:3]>>COC1[CH2:1]CC[C:2]1=[SiH2:3]
broken C1-C2, Si3-H4; formed C1-H4
barrier 61.8 ± 2.1 kcal/mol; ΔE -8.8 ± 0.6 kcal/mol

CO[C@@H:1]1[C@H]2C[CH2:2][C@:3]21[SiH3]>>CO[CH2:1]C1C[CH:2]=[C:3]1[SiH3]
broken C1-C3, C2-H4; formed C1-H4
barrier 63.0 ± 0.6 kcal/mol; ΔE -5.0 ± 0.6 kcal/mol


CC[C@@](F)(Cl)[C@:1](OC)([CH3:2])[Cl:3]>>CCC(F)(Cl)[C:1](OC)=[CH2:2].[ClH:3]
broken C1-Cl3, C2-H4; formed Cl3-H4
barrier 37.6 ± 0.7 kcal/mol; ΔE +18.1 ± 0.7 kcal/mol

CO[C@@](C)(Cl)[C@:2](Cl)([CH2:1]C)[F:3]>>COC(C)(Cl)/[C:2](Cl)=[CH:1]/C.[FH:3]
broken C1-H4, C2-F3; formed F3-H4
barrier 67.3 ± 0.7 kcal/mol; ΔE +14.9 ± 0.7 kcal/mol

CO[C@@](C)(Cl)[C@@:2](F)([CH2:1]C)[Cl:3]>>CO[C@@](C)(Cl)[C@H:2](F)[C@H:1](C)[Cl:3]
broken C1-H4, C2-Cl3; formed C1-Cl3, C2-H4
barrier 72.2 ± 0.7 kcal/mol; ΔE +2.2 ± 0.7 kcal/mol

CC[C@@](F)(Cl)[C@@:1](Cl)([CH3:2])[O:3]C>>CCC(F)(Cl)[C:1](Cl)=[CH2:2].C[OH:3]
broken C1-O3, C2-H4; formed O3-H4
barrier 75.5 ± 0.7 kcal/mol; ΔE +22.3 ± 0.7 kcal/mol

CO[C@:2](C)([C@](F)(Cl)C[CH3:1])[Cl:3]>>CO[C@H:2](C)[C@](F)(Cl)C[CH2:1][Cl:3]
broken C1-H4, C2-Cl3; formed C1-Cl3, C2-H4
barrier 81.9 ± 0.7 kcal/mol; ΔE +3.4 ± 0.7 kcal/mol

C[C@](Cl)([C@](F)(Cl)[CH2:1]C)[O:2][CH3:3]>>C[C@](Cl)([C@](F)(Cl)[CH:1](C)[CH3:3])[OH:2]
broken C1-H4, O2-C3; formed C1-C3, O2-H4
barrier 97.1 ± 0.7 kcal/mol; ΔE -9.4 ± 0.7 kcal/mol